[R]C1=CC(=O)OC1=O with acetic acid (addition): computed barriers against R (gas phase, electronic energies; relative to separate molecules; lowest routes found; machine-learned potential)

R = chloro: CC(=O)O.O=C1C=C(Cl)C(=O)O1 → CC(=O)OC1(O)C=C(Cl)C(=O)O1

R,barrier / kcal/mol,reaction energy / kcal/mol
fluoromethyl,13.9 ± 0.9,-1.8 ± 0.9
H,14.1 ± 0.5,-1.7 ± 0.4
difluoromethyl,14.9 ± 1.0,-2.8 ± 1.0
chloro,14.9 ± 0.9,-1.6 ± 0.8
carboxy,15.2 ± 0.6,-0.6 ± 0.6